Computed reactions and barriers (gas phase, electronic energies; reactants and products apart; closed-shell steps only)

NC([CH:3](C(=O)O)[C:1](=O)[OH:2])=[O:4]>>N/C(=[CH:3]\C(=O)O)[OH:4].O=[C:1]=[O:2]
broken C1-C3, O2-H5; formed O4-H5
barrier 0.78 ± 0.03 eV, ΔE = 0.12 ± 0.03 eV

NC(=O)[CH:3](C(O)=[O:4])[C:1](=O)[OH:2]>>NC(=O)[CH:3]=C(O)[OH:4].O=[C:1]=[O:2]
broken C1-C3, O2-H5; formed O4-H5
barrier 1.39 ± 0.03 eV, ΔE = 0.05 ± 0.03 eV

O=C(O)C(C(=O)O)C([NH2:1])=[O:2]>>O=C(O)C(C(=O)O)C(=[NH:1])[OH:2]
broken N1-H3; formed O2-H3
barrier 2.22 ± 0.03 eV, ΔE = 0.73 ± 0.03 eV

NC([CH:1](C(=O)O)C(=O)O)=[O:2]>>NC(=[C:1](C(=O)O)C(=O)O)[OH:2]
broken C1-H3; formed O2-H3
barrier 2.32 ± 0.03 eV, ΔE = 0.13 ± 0.03 eV

F[C:1]1([O:2]C(Cl)=[S:3])[O:4][C:5]12CC2>>F[C:1](=[O:4])[C:5]1([S:3]C(Cl)=[O:2])CC1
broken C1-O2, O4-C5; formed S3-C5
barrier 0.81 ± 0.03 eV, ΔE = -2.65 ± 0.03 eV

F[C:1]1([O:2]C(Cl)=[S:3])[O:4][C:5]12CC2>>F[C:1]([O:4][S:3]C(Cl)=[O:2])=[C:5]1CC1
broken C1-O2, O4-C5; formed S3-O4
barrier 1.71 ± 0.09 eV, ΔE = -0.23 ± 0.03 eV

F[C:1]1([O:2][C:3](=S)Cl)C2(CC2)[O:4]1>>F[C:1](C1([O:4][C:3](=S)Cl)CC1)=[O:2]
broken C1-O4, O2-C3; formed C3-O4
barrier 1.76 ± 0.03 eV, ΔE = -1.79 ± 0.03 eV

F[C:1]1(OC(=S)Cl)[O:2][C:3]12C[CH2:4]2>>F[C:1]1(OC(=S)Cl)[C:3](=[O:2])C[CH2:4]1
broken C1-O2, C3-C4; formed C1-C4
barrier 2.18 ± 0.09 eV, ΔE = -1.32 ± 0.03 eV

CC(=[CH2:1])[CH:2](C#N)[C:3](C)=[CH2:4]>>CC([CH3:1])=[CH:2]C#N.C[C:3]#[CH:4]
broken C2-C3, C4-H5; formed C1-H5
barrier 2.93 ± 0.03 eV, ΔE = 1.34 ± 0.03 eV

C[C:3](C(C#N)C(=[CH2:1])[CH3:2])=[CH2:4]>>C[C@@H:3]1[C@H](C#N)C(=[CH2:2])[CH2:1][CH2:4]1
broken C2-H5; formed C1-C4, C3-H5
barrier 3.02 ± 0.09 eV, ΔE = -0.64 ± 0.03 eV

C=C(C)[CH:1](C(=C)C)[C:2]#[N:3]>>C=C(C)[C:1]1(C(=C)C)[CH:2]=[N:3]1
broken C1-H4; formed C1-N3, C2-H4
barrier 3.42 ± 0.09 eV, ΔE = 1.78 ± 0.03 eV

CC(=[CH2:1])[CH:2]([C:3]#N)[C:4](C)=[CH2:5]>>CC1=[CH:2][C:4](C)([C:3]#N)[CH2:5][CH2:1]1
broken C2-C3; formed C1-C5, C3-C4
barrier 3.71 ± 0.03 eV, ΔE = -0.82 ± 0.03 eV

CC(C(C#N)[C:2](C)=[CH2:1])=[CH2:3]>>CC1=[CH:3][CH2:1][C@H:2](C)[C@H]1C#N
broken C3-H4; formed C1-C3, C2-H4
barrier 4.64 ± 0.03 eV, ΔE = -0.82 ± 0.03 eV

CN[C:4]#C[C:3](C)(Br)[CH2:2][CH3:1]>>CN[CH:4]=C=[C:3](C)Br.[CH2:1]=[CH2:2]
broken C1-H5, C2-C3; formed C4-H5
barrier 2.51 ± 0.03 eV, ΔE = 1.01 ± 0.03 eV

CNC#C[C:3](C)([CH2:2][CH3:1])[Br:4]>>CNC#C[C:3](C)([CH3:1])[CH2:2][Br:4]
broken C1-C2, C3-Br4; formed C1-C3, C2-Br4
barrier 2.65 ± 0.03 eV, ΔE = 0.03 ± 0.03 eV

CN[C:4]#[C:3]C(C)(C[CH3:1])[Br:2]>>CN[C@H:4]1[CH2:1]C[C@@]2(C)[Br+:2][C-:3]21
broken C1-H5; formed C1-C4, Br2-C3, C4-H5
barrier 2.97 ± 0.09 eV, ΔE = 1.57 ± 0.03 eV

CCC(C)(Br)[C:1]#[C:2][NH:3]C>>CCC(C)(Br)[C:1]1=[CH:2][N:3]1C
broken N3-H4; formed C1-N3, C2-H4
barrier 3.17 ± 0.03 eV, ΔE = 1.46 ± 0.03 eV

N#CC(CS)C(/C=C\[OH:1])=[N:2]/O>>N#CC(CS)/C(=C/C=[O:1])[NH:2]O
broken O1-H3; formed N2-H3
barrier 1.70 ± 0.03 eV, ΔE = 0.09 ± 0.03 eV

CCN1NN1O[C:3]#[N:4].CN(C)[NH:1]C#[N:2]>>CCN1NN1O[C:3]([N:2]=C=[N:1]N(C)C)=[NH:4]
broken N1-H5; formed N2-C3, H5-N4
barrier 1.15 ± 0.04 eV, ΔE = -0.74 ± 0.04 eV

CC(=N[CH:2](C)[Cl:3])[CH3:1]>>CC(/N=[CH:2]/C)=[CH2:1].[ClH:3]
broken C1-H4, C2-Cl3; formed Cl3-H4
barrier 1.65 ± 0.02 eV, ΔE = 0.79 ± 0.02 eV

CC(C)=N[CH:1]([CH3:2])[Cl:3]>>CC(C)=N[CH2:1][CH2:2][Cl:3]
broken C1-Cl3, C2-H4; formed C1-H4, C2-Cl3
barrier 2.81 ± 0.02 eV, ΔE = 0.12 ± 0.02 eV

CC([CH3:1])=[N:2]C(C)Cl>>CC(=[CH2:1])[NH:2]C(C)Cl
broken C1-H3; formed N2-H3
barrier 2.85 ± 0.02 eV, ΔE = 0.04 ± 0.02 eV

CC(=N[CH:2](Cl)[CH3:3])[CH3:1]>>CC(/N=[CH:2]/Cl)=[CH2:1].[CH4:3]
broken C1-H4, C2-C3; formed C3-H4
barrier 3.44 ± 0.02 eV, ΔE = 0.98 ± 0.02 eV

C=N[CH2:1][O:2][O:3]C(CC)=[CH2:4]>>C=N[CH:1]=[O:2].CCC(=[O:3])[CH3:4]
broken C1-H5, O2-O3; formed C4-H5
barrier 0.46 ± 0.03 eV, ΔE = -2.94 ± 0.03 eV

C=NC[O:1][O:2]C(CC)=[CH2:3]>>C=NC[O:1][CH2:3]C(CC)=[O:2]
broken O1-O2; formed O1-C3
barrier 0.70 ± 0.09 eV, ΔE = -2.81 ± 0.03 eV

CC[C:3](OO[CH2:2]N=[CH2:1])=[CH2:4]>>CC[CH:3]1OO[CH:2]=N[CH2:1][CH2:4]1
broken C2-H5; formed C1-C4, C3-H5
barrier 2.04 ± 0.03 eV, ΔE = -1.01 ± 0.03 eV